Lowest calculated barriers found (electronic energies, gas phase; products apart; closed-shell steps only)

reaction, barrier, reaction energy (kJ/mol)
C[C@]1(N)CC(=O)[C@]1(C)Br -> CC(=N)C/C(O)=C(/C)Br | 109 ± 3 | -5 ± 3
C[C@]1(N)CC(=O)[C@]1(C)Br -> C=C(O)C(C)(Br)C(C)=N | 128 ± 3 | 15 ± 3
C[C@]1(N)CC(=O)[C@]1(C)Br -> CC1=CC(=O)C1(C)Br.N | 229 ± 3 | 54 ± 3
C[C@]1(N)CC(=O)[C@]1(C)Br -> Br.C=C1C(=O)CC1(C)N | 241 ± 3 | 93 ± 3
C[C@]1(N)CC(=O)[C@]1(C)Br -> C[C@]1(N)C=C(O)[C@]1(C)Br | 343 ± 3 | 47 ± 3
C=C(F)[C@](C)(N)[C@@]1(C)CO1 -> C=C(F)C(C)(N)C(=C)CO | 266 ± 3 | -23 ± 3
C=C(F)[C@](C)(N)[C@@]1(C)CO1 -> C=C(F)[C@](C)(N)[C@H](C)C=O | 277 ± 9 | -78 ± 3
C=C(C)N(N)CO -> C=O.CC(C)=NN | 139 ± 2 | 36 ± 2
C=C(C)N(N)CO -> C=C(C)NN.C=O | 193 ± 2 | 85 ± 2
C=C(C)N(N)CO -> C=C([CH2-])[NH+](N)CO | 314 ± 2 | 232 ± 2
C[C@H]1B[C@]1(C)F -> BC(C)(F)C=C | 34 ± 2 | -62 ± 2
C[C@H]1B[C@]1(C)F -> C/C=C(/C)BF | 40 ± 2 | -308 ± 2
C[C@H]1B[C@]1(C)F -> CB/C(F)=C/C | 122 ± 2 | -145 ± 2
C[C@H]1B[C@]1(C)F -> CC1=C(C)B1.F | 177 ± 2 | -66 ± 2